Computed reactions and their energies (gas phase, electronic energies; relative to separate molecules; ±0.8 kcal/mol)

product, reaction energy (kcal/mol)

Start: C#C/C(C)=C\F.CNC#CF
C#CC1(C)C(F)C(F)=[C-][NH+]1C	-21